Addition, calculated (gas phase, electronic energies; relative to separate molecules; closed-shell steps only; machine-learned potential, ±0.8 kcal/mol)

(reaction energy; kcal/mol)
C=CC1=CC(=O)C=CC1=O.S | C=CC1=CC(=O)CC(S)C1=O | -15
O=C1C=CC(=O)C(S)=C1.c1cc[nH]c1 | O=C1C=C(S)C(=O)[C@H]([C@@H]2C=CN=C2)C1 | -3
Cl.O=C1C=CC(=O)C(OC(F)(F)F)=C1 | O=C1C=CC(=O)C(Cl)(OC(F)(F)F)C1 | -8
NN.O=C1C=CC(=O)C(Cl)=C1 | NNC1C=C(O)C=C(Cl)C1=O | -8
C=CO.O=C1C=CC(=O)C(Cl)=C1 | O=CCC1CC(=O)C(Cl)=CC1=O | -30
FC1(CCl)C=C1.S=C1CP2OC12 | F[C@]1(CCl)C[C@@H]1SC1=CP2O[C@@H]12 | -27
N=C=C(O)F.N=CSC(=O)O | N#C[C@](O)(F)[C@H](N)SC(=O)O | -56
C=C=C(O)Cl.C=CONF | C=C(CCONF)C(=O)Cl | -62
C=CO.O=C1C=CC(=O)C(OC(F)(F)F)=C1 | O=CCC1(OC(F)(F)F)CC(=O)C=CC1=O | -27
CS.O=C1C=CC(=O)C(O)=C1 | CSC1(O)C=CC(=O)C=C1O | -6